Easiest reactions found, calculated (electronic energies, gas phase; products apart; closed-shell steps only)

reaction, barrier, reaction energy (kJ/mol)
CC(=O)NOC=S -> CC1=NOC(S)O1 | 132 ± 2 | 0 ± 2
CC(=O)NOC=S -> C/C(O)=N/OC=S | 135 ± 2 | -3 ± 2
CC(=O)NOC=S -> CC(=O)NSC=O | 146 ± 9 | -158 ± 2
CC(=O)NOC=S -> C=C1NOC(S)O1 | 246 ± 2 | 92 ± 2
CC(=O)NOC=S -> CC(=N)O.[C]1OS1 | 246 ± 2 | 164 ± 2
CCCC(C)CC=N -> C/C=C/CC.C=CN | 259 ± 2 | 99 ± 2
CCCC(C)CC=N -> C=CCCC.C=CN | 266 ± 2 | 108 ± 2
CCCC(C)CC=N -> CCCC(C)C.[C-]#[NH+] | 378 ± 2 | 95 ± 2
CCCC(C)CC=N -> C#N.CCCC(C)C | 429 ± 2 | 31 ± 2
C=C[C@@](C)(O)O[C@@H](C)S -> C=CC(C)(O)O.CC=S | 160 ± 3 | 60 ± 3
C=C[C@@](C)(O)O[C@@H](C)S -> C=CC(C)=O.CC(O)S | 181 ± 3 | 29 ± 3
C=C[C@@](C)(O)O[C@@H](C)S -> C.C=CC(C)(O)OC=S | 376 ± 9 | 53 ± 3